Ring opening, calculated (electronic energies, gas phase; closed-shell steps only; from a machine-learned potential)

(reaction energy, barrier; kcal/mol)
- N/C(=C1\NO1)C(Br)CCCO → N=C([O-])C(=[NH2+])C(Br)CCCO: -59.2 ± 0.8, 9.3 ± 2.2
- OCC1CO1 → [CH2-]/[O+]=C/CO: 48.0 ± 0.2, 81.7 ± 0.2
- CC/C(=C/CCl)C1NCS1 → CCC(=C/CCl)/C=[NH+]/C[S-]: 12.1 ± 0.7, 23.5 ± 0.7
- C#CCC1CO1 → C#CC[CH-][O+]=C: 45.2 ± 0.3, 62.2 ± 2.0
- NCC1CC=C1F → C=C/C(F)=C/CN: -9.9 ± 0.5, 35.9 ± 0.5
- C=C1N=CC(F)=C2C(=S)N12 → C=C=N/C=C(/F)C1=NC1=S: 8.3 ± 0.7, 22.4 ± 0.7
- FCC1CO1 → C=[O+][CH-]CF: 44.5 ± 0.4, 56.8 ± 0.4
- N/N=C/C1=CNCN1N → C=[N+](N)[C-](C=N)/C=N/N: 20.0 ± 0.7, 28.6 ± 0.6
- CSC1CO1 → C/[S+]=C/C[O-]: 40.7 ± 0.4, 49.7 ± 2.0
- FCC1CO1 → [CH2-]/[O+]=C\CF: 43.1 ± 0.3, 56.8 ± 0.3